Easiest reactions found, calculated (electronic energies, gas phase; reactants and products apart; closed-shell steps only)

C#CC1CC(=C)S1
1. C1=CCC2(C=1)CS2; barrier 350 ± 9 kJ/mol, reaction energy 129 ± 9 kJ/mol

C=C(C)[C@@](O)(P)[C@@H](C)N
1. C=C(C)C(=P)C(C)N.O; barrier 204 ± 3 kJ/mol, reaction energy 42 ± 3 kJ/mol
2. CC(C)=C(O)P.CC=N; barrier 213 ± 3 kJ/mol, reaction energy 76 ± 3 kJ/mol
3. C.C=C(C)C(O)(P)C=N; barrier 370 ± 9 kJ/mol, reaction energy 67 ± 3 kJ/mol
4. C=C(C)C(=O)P.CCN; barrier 394 ± 3 kJ/mol, reaction energy 51 ± 3 kJ/mol

C=CC(N)=C=C(C)CC
1. C/C=C(/C)C1=C(N)C1C; barrier 218 ± 3 kJ/mol, reaction energy 54 ± 3 kJ/mol
2. C=C(CC)C1=C(N)C1C; barrier 248 ± 3 kJ/mol, reaction energy 60 ± 3 kJ/mol
3. C=C.C=CC(N)C#CC; barrier 275 ± 3 kJ/mol, reaction energy 144 ± 3 kJ/mol
4. CCC#C/C(N)=C\CC; barrier 320 ± 3 kJ/mol, reaction energy 0 ± 3 kJ/mol

C=C=C1OC1O.OCN1NC1O
1. OCN1N[C@@H]1OC/C=C1\O[C@@H]1O; barrier 217 ± 4 kJ/mol, reaction energy -128 ± 4 kJ/mol

CC1=NOC1(F)F
1. CC#N.O=C(F)F; barrier 168 ± 9 kJ/mol, reaction energy -216 ± 2 kJ/mol
2. C=C=N.O=C(F)F; barrier 279 ± 3 kJ/mol, reaction energy -99 ± 2 kJ/mol

C=C1CCC(N)C[SiH2]1
1. C=C1CCC=C[SiH2]1.N; barrier 272 ± 2 kJ/mol, reaction energy 64 ± 2 kJ/mol
2. C=C(N)CCC(=C)[SiH3]; barrier 284 ± 2 kJ/mol, reaction energy 90 ± 2 kJ/mol
3. C=C1C[CH-]C([NH3+])C[SiH2]1; barrier 318 ± 2 kJ/mol, reaction energy 313 ± 2 kJ/mol
4. C[C@@]12CC[C@@H](C[SiH2]1)N2; barrier 352 ± 2 kJ/mol, reaction energy -17 ± 2 kJ/mol
5. C=C(CCC=N)[SiH2]C; barrier 407 ± 2 kJ/mol, reaction energy 55 ± 2 kJ/mol
6. C=C(CC)[SiH2]CC=N; barrier 414 ± 3 kJ/mol, reaction energy 56 ± 2 kJ/mol

CNC=N.NCCC(=O)O
1. CN/C=N/C(=O)CCN.O; barrier 176 ± 3 kJ/mol, reaction energy 4 ± 3 kJ/mol
2. CNC(N)NCCC(=O)O; barrier 187 ± 3 kJ/mol, reaction energy -30 ± 3 kJ/mol

CC1(O)CCN=C(S)C1
1. CC1(O)CCNC(=S)C1; barrier 109 ± 3 kJ/mol, reaction energy -41 ± 3 kJ/mol
2. CC1=CC(S)=NCC1.O; barrier 255 ± 3 kJ/mol, reaction energy 48 ± 3 kJ/mol
3. CC(C)(O)CCN=C=S; barrier 335 ± 3 kJ/mol, reaction energy 6 ± 3 kJ/mol
4. CC/N=C(/S)CC(C)=O; barrier 367 ± 3 kJ/mol, reaction energy 41 ± 3 kJ/mol
5. CC(=O)CC/N=C(\C)S; barrier 369 ± 3 kJ/mol, reaction energy 34 ± 3 kJ/mol